Computed barriers for different R in [R]C=C(O)CC(C)C (electronic energies, gas phase; products apart; closed-shell steps only; lowest routes found; from a machine-learned potential, ±0.4 kcal/mol)

R = ethyl: CC/C=C(\O)CC(C)C → CC(C)C.CCC=C=O

| R | barrier relative to R = H (kcal/mol) | reaction energy (kcal/mol) |
|---|---|---|
| ethyl | -2.5 | 18.4 |
| methyl | -2.3 | 18.7 |
| 2-thienyl | -2.1 | 22.3 |
| H | 0.0 | 16.7 |
| dimethylphosphino | 1.2 | 16.0 |
(R = H: 92.1 kcal/mol)